Computed reactions, easiest found (electronic energies, gas phase; reactants and products apart; closed-shell steps only; from a machine-learned potential)

Start: S=C1CC2=C1C2.S=C=NC1CC1
* [S+]#CN(C1CC1)C12CC([S-])=C1C2, barrier 5.6 ± 0.8 kcal/mol, reaction energy -5.0 ± 2.2 kcal/mol  (addition)

---

Start: CCS[C@@](C)(CC)O[C@H](C)Cl
* C=C(CC)SCC.CC(O)Cl, barrier 59.7 ± 0.8 kcal/mol, reaction energy 17.4 ± 0.8 kcal/mol

---

Start: NC1(F)C=CC(=S)CO1
* F.N=C1C=CC(=S)CO1, barrier 33.5 ± 0.6 kcal/mol, reaction energy 10.8 ± 0.6 kcal/mol  (loss of hydrogen fluoride)
* C=C(/C=C\C(=O)F)SN, barrier 59.9 ± 0.6 kcal/mol, reaction energy 11.0 ± 0.6 kcal/mol
* N=C(F)/C=C\C(=S)CO, barrier 62.8 ± 0.6 kcal/mol, reaction energy 16.4 ± 0.6 kcal/mol
* NC1(F)C=CC(S)=CO1, barrier 62.8 ± 0.6 kcal/mol, reaction energy 1.2 ± 0.6 kcal/mol  ([1,3] hydrogen shift)
* F[C@@]12N[C@@H]1CC(=S)CO2, barrier 78.0 ± 0.6 kcal/mol, reaction energy 26.5 ± 0.6 kcal/mol
* C=CC(=S)COC(=N)F, barrier 93.7 ± 0.7 kcal/mol, reaction energy 16.3 ± 0.6 kcal/mol

---

Start: CC(=O)C(=O)C1(Cl)SC1(C)C
* C=C(C)S/C(Cl)=C(\O)C(C)=O, barrier 44.9 ± 0.8 kcal/mol, reaction energy 8.4 ± 0.8 kcal/mol
* CC(=O)/C([O-])=C(/Cl)[S+]=C(C)C, barrier 45.9 ± 0.8 kcal/mol, reaction energy 29.4 ± 0.8 kcal/mol  (ring opening)
* C=C(C)C(S)(Cl)C(=O)C(C)=O, barrier 55.5 ± 0.8 kcal/mol, reaction energy 8.5 ± 0.8 kcal/mol

---

Start: CC[C@@](C)(Br)O[C@H](C)O
* Br.C/C=C(\C)OC(C)O, barrier 26.7 ± 0.6 kcal/mol, reaction energy 21.9 ± 0.7 kcal/mol  (loss of hydrogen bromide)
* CC=O.CCC(C)(O)Br, barrier 46.2 ± 0.6 kcal/mol, reaction energy 11.9 ± 0.6 kcal/mol  (loss of acetaldehyde)
* CC[C@@H](CBr)O[C@H](C)O, barrier 59.6 ± 0.6 kcal/mol, reaction energy 4.7 ± 0.6 kcal/mol
* C=COC(C)(Br)CC.O, barrier 73.5 ± 0.6 kcal/mol, reaction energy 20.6 ± 0.6 kcal/mol  (loss of water)
* C=C(Br)CC.CC(O)O, barrier 74.5 ± 0.6 kcal/mol, reaction energy 20.6 ± 0.6 kcal/mol

---

Start: C=C1COCN1.FCC#CBr
* C=C=C(Br)CC1=NCOC1.F, barrier 14.4 ± 0.8 kcal/mol, reaction energy -33.2 ± 0.8 kcal/mol
* FC/C(=C\Br)CC1=COCN1, barrier 24.1 ± 0.8 kcal/mol, reaction energy -47.2 ± 0.8 kcal/mol  (addition)

---

Start: CCC(N)(N)CC#N
* CC/C(N)=C/C#N.N, barrier 57.2 ± 0.6 kcal/mol, reaction energy 8.5 ± 0.6 kcal/mol  (loss of ammonia)
* CCC(=N)CC#N.N, barrier 59.0 ± 0.6 kcal/mol, reaction energy 14.2 ± 0.6 kcal/mol  (loss of ammonia)
* C/C=C(\N)CC#N.N, barrier 75.1 ± 0.6 kcal/mol, reaction energy 15.7 ± 0.6 kcal/mol  (loss of ammonia)

---

Start: CCC(O[SiH](N)N)C(C)=O
* CC[C@@H]1O[Si@H](N)N[C@]1(C)O, barrier 43.0 ± 0.7 kcal/mol, reaction energy -1.6 ± 0.7 kcal/mol
* C=C(O)C(CC)O[SiH](N)N, barrier 71.7 ± 0.7 kcal/mol, reaction energy 10.2 ± 0.7 kcal/mol  ([1,3] hydrogen shift)
* CCC(C=O)O[Si](C)(N)N, barrier 73.2 ± 0.8 kcal/mol, reaction energy -5.0 ± 0.7 kcal/mol
* C/C=C\C(C)=O.N[SiH](N)O, barrier 73.4 ± 0.7 kcal/mol, reaction energy 13.4 ± 0.7 kcal/mol
* CC/C=C(\C)O.N[Si](N)=O, barrier 78.8 ± 0.7 kcal/mol, reaction energy 26.4 ± 0.7 kcal/mol
* C=C=O.CCCO[SiH](N)N, barrier 89.2 ± 0.7 kcal/mol, reaction energy 30.3 ± 0.7 kcal/mol  (loss of ketene)

---

Start: CN(C)[SiH2]F.S=C(Cl)C1CS1
* CN(C)[Si@@H](F)S[C@H](Cl)[C@H]1CS1, barrier 36.1 ± 0.8 kcal/mol, reaction energy -41.0 ± 0.8 kcal/mol  (addition)

---

Start: S=C=C=C=C1N2CP12
* [S-]C#CC#C[N+]1=PC1, barrier 20.2 ± 2.1 kcal/mol, reaction energy 6.6 ± 2.1 kcal/mol  (ring opening)
* C=NP=C=C=C=C=S, barrier 23.8 ± 2.1 kcal/mol, reaction energy -20.5 ± 0.6 kcal/mol

---

Start: C=C(OC)/C(C)=C/Cl
* COC1=C(C)C(Cl)C1, barrier 40.2 ± 0.6 kcal/mol, reaction energy 5.2 ± 0.6 kcal/mol  (ring closure (ring of 4))
* C=C=C(C)CCl.C=O, barrier 68.4 ± 0.6 kcal/mol, reaction energy 29.4 ± 0.6 kcal/mol  (loss of formaldehyde)
* C#C/C(C)=C/Cl.CO, barrier 82.3 ± 0.6 kcal/mol, reaction energy 35.6 ± 0.6 kcal/mol  (loss of methanol)
* C=C1OCC1(C)CCl, barrier 102.8 ± 0.6 kcal/mol, reaction energy 1.4 ± 0.6 kcal/mol

---

Start: O=COC(O)C=O
* O=CC=O.O=CO, barrier 22.4 ± 0.3 kcal/mol, reaction energy 12.8 ± 0.3 kcal/mol  (loss of formic acid)
* O=CO/C(O)=C\O, barrier 54.6 ± 0.3 kcal/mol, reaction energy 11.5 ± 0.3 kcal/mol